Computed reactions, easiest found (gas phase, no zero-point energy; relative to separate molecules; products apart, ions in contact; closed-shell steps only; from a machine-learned potential)

Reactions of C/C=C(/CN)CN(S)CC
  C/C=N/S.C=C(CC)CN   Ea = 236 ± 3 kJ/mol, energy change 47 ± 3 kJ/mol
  C=CC(=C)CN.CCNS   Ea = 237 ± 3 kJ/mol, energy change 76 ± 3 kJ/mol
  C/C=C(/CN)C/N=C/C.S   Ea = 272 ± 9 kJ/mol, energy change 17 ± 3 kJ/mol
  C/C=C\CN(S)CC.C=N   Ea = 441 ± 3 kJ/mol, energy change 104 ± 3 kJ/mol

---

Reactions of CC[C@H](C)[C@@H](O)SC
  CCC(C)C=O.CS   Ea = 202 ± 2 kJ/mol, energy change 59 ± 2 kJ/mol
  CC/C(C)=C/O.CS   Ea = 260 ± 2 kJ/mol, energy change 89 ± 2 kJ/mol
  CCCC.CSC=O   Ea = 368 ± 2 kJ/mol, energy change 31 ± 2 kJ/mol

---

Reactions of CC/N=C1\N=C=CC1Cl
  N#C/C=C/Cl.[C-]#[N+]CC   Ea = 40 ± 9 kJ/mol, energy change -172 ± 9 kJ/mol
  CC/N=C1/C=CC#[N+]1.[Cl-]   Ea = 104 ± 9 kJ/mol, energy change 49 ± 9 kJ/mol
  CCNC1=C(Cl)C=C=N1   Ea = 267 ± 9 kJ/mol, energy change -53 ± 9 kJ/mol
  C/C=N\C1=NC=CC1Cl   Ea = 281 ± 9 kJ/mol, energy change -272 ± 9 kJ/mol

---

Reactions of C=[O+][O-].S=C=NCS
  OOCSCN=C=S   Ea = -22 ± 2 kJ/mol, energy change -222 ± 2 kJ/mol
  SC/N=C1\OOCS1   Ea = -20 ± 2 kJ/mol, energy change -201 ± 2 kJ/mol
  OOCSC#[N+]C[S-]   Ea = -10 ± 2 kJ/mol, energy change -31 ± 3 kJ/mol
  S=C1OOCN1CS   Ea = 25 ± 2 kJ/mol, energy change -255 ± 2 kJ/mol
  SC/N=C1/COOS1   Ea = 47 ± 2 kJ/mol, energy change -166 ± 2 kJ/mol

---

Reactions of CN(C)CN=C=S.[SiH4]
  CN(C)CN([SiH3])C=S   Ea = 175 ± 2 kJ/mol, energy change -130 ± 2 kJ/mol
  CN(C)C/N=C/S[SiH3]   Ea = 187 ± 2 kJ/mol, energy change -97 ± 2 kJ/mol

---

Reactions of COCOC(=[NH2+])CBr
  COC=O.[NH2+]=CCBr   Ea = 240 ± 2 kJ/mol, energy change 14 ± 2 kJ/mol
  C=O.COC(=[NH2+])CBr   Ea = 287 ± 3 kJ/mol, energy change 34 ± 2 kJ/mol
  C=O.C[NH2+]C(=O)CBr   Ea = 316 ± 2 kJ/mol, energy change 41 ± 2 kJ/mol
  C=[O+]C.N/C(O)=C\Br   Ea = 348 ± 2 kJ/mol, energy change 191 ± 2 kJ/mol
  [NH2+]=C(CBr)COCO   Ea = 428 ± 2 kJ/mol, energy change 3 ± 2 kJ/mol